Calculated reactions, lowest barriers found (gas phase, no zero-point energy; products apart; machine-learned potential, ±0.7 kcal/mol)

# O[C@@H]1CC[C@]2(Cl)OCC[C@H]12
* Cl.OC1CCC2=C1CCO2, activation energy 34 kcal/mol, ΔE = +25 kcal/mol
* O=C1CC[C@@H](O)[C@H]1CCCl, activation energy 64 kcal/mol, ΔE = -2 kcal/mol
* Cl[C@]12CC=C[C@H]1CCO2.O, activation energy 70 kcal/mol, ΔE = +13 kcal/mol
* C=C[C@@H]1[C@H](O)CC[C@@]1(O)Cl, activation energy 82 kcal/mol, ΔE = +12 kcal/mol
* O=CCCC1(Cl)CCCO1, activation energy 86 kcal/mol, ΔE = +6 kcal/mol
* CC[C@]1(Cl)OCC[C@@H]1C=O, activation energy 87 kcal/mol, ΔE = +8 kcal/mol